[1,6] hydrogen shift: 9 computed examples (electronic energies, gas phase; closed-shell steps only)

(reaction energy, barrier; kcal/mol)
CC(=O)CC(Br)C[O-]>>C=C([O-])CC(Br)CO  -13 ± 1  6 ± 1
O=NC1=C(OS)CC(Br)O1>>O/N=C1/OC(Br)C/C1=[O+]/[S-]  3 ± 1  8 ± 1
CC(=O)OC(Br)C[O-]>>C=C([O-])OC(Br)CO  -8 ± 1  9 ± 1
C#CCC(Br)C[O-]>>[C-]#CCC(Br)CO  1 ± 1  23 ± 1
C#CN/C(C)=C(\O)CC>>C=C=[NH+]/C(C)=C(\[O-])CC  4 ± 1  27 ± 1
C=C=C=C(C)NO>>CC#C/C(C)=[NH+]\[O-]  -13 ± 1  33 ± 1
[O-]C(F)/C=C/CCO>>O[CH-]C/C=C/C(O)F  51 ± 1  57 ± 1
CCC1=C(C(Cl)=C=N)CC1>>CCC1=CC/C1=C(\Cl)[C]N  15 ± 1  64 ± 1
CN=C=C=C(OC)OC>>C=[O+][C-](C#CNC)OC  53 ± 2  71 ± 1